Addition, calculated (electronic energies, gas phase; relative to separate molecules; closed-shell steps only)

reaction energy, barrier in eV
O/C(F)=C(\O)P.[O-]C#CC1=C=CN=[S+]1 | O=C=C(c1ccns1)C(O)(F)C(=O)P | -5.39 ± 0.10 | -0.09 ± 0.10
COC1=CN(Cl)O1.SNNC#CCl | COC1(C(Cl)=C=NNS)CN(Cl)O1 | -2.18 ± 0.04 | 1.23 ± 0.04
N=NC1(N)CN1.NB/C(N)=C/S | N=C(BN)[C@@H](S)N(N)[C@@]1(N)CN1 | -0.39 ± 0.04 | 1.30 ± 0.04
ClC=C(Cl)Cl.OC(S)C#CP | OC(S)C(=C=P)C(Cl)(Cl)CCl | -1.30 ± 0.03 | 1.36 ± 0.03
PC(S)/C=C\Br.PO[C@@]12C[C@@H]1N2 | P[C@@H](S)[C@H](CBr)PO[C@@]12C[C@@H]1N2 | -1.32 ± 0.04 | 1.38 ± 0.04
CC1=CCC1C.SC1=CCCS1 | C[C@@H]1[C@@H](C)C[C@H]1SC1=CCCS1 | -1.22 ± 0.04 | 2.09 ± 0.04
CC1(N)CP1.N/C=C\NO | C[C@@]1(N[C@H](CN)NO)CP1 | -0.75 ± 0.03 | 2.29 ± 0.03
C=NOC(N)F.C[C@@]1(N)O[C@H]1N | C[C@@]1(NCNO[C@H](N)F)O[C@H]1N | -0.42 ± 0.04 | 2.33 ± 0.04
C1=COCCC1.C=NC=C=NN | CN(C=C=NN)C1CC=COC1 | -0.61 ± 0.04 | 2.49 ± 0.09
C=C(C)C#N.[CH2-][S+](C)C | [CH2-][S+](C)CCC(C)C#N | -0.96 ± 0.03 | 3.70 ± 0.03